CC(C)c1ccccn1 with 5 partners: lowest computed barriers found (gas phase, electronic energies; relative to separate molecules; ±0.8 kcal/mol)

- formonitrile oxide → CC(C)[C@]12C=NO[C@H]1C=CC=N2 (barrier 22.9 kcal/mol, reaction energy -12.4 kcal/mol)
- hydrogen fluoride → CC(C)C1=CC=CC(F)N1 (barrier 30.3 kcal/mol, reaction energy +9.5 kcal/mol)
- hydroxyborane → CC(C)C1=CCC(BO)C=N1 (barrier 35.9 kcal/mol, reaction energy -0.4 kcal/mol)
- hydrogen bromide → CC(C)C1=CC(Br)CC=N1 (barrier 41.4 kcal/mol, reaction energy +10.6 kcal/mol)
- silane → CC(C)C1=NCC=CC1[SiH3] (barrier 42.0 kcal/mol, reaction energy +1.7 kcal/mol)